Isomers by computed energy, kcal/mol (gas phase, no zero-point energy; best shapes found; from a machine-learned potential)

CC(C)(F)CC=N < CC(C)(F)/C=C/N < CC(C)(F)/[C-]=C/[NH3+]
0.0, 2.5 ± 0.5, 68.9 ± 0.5

COC(=O)CC(C)N=[N+]=[N-] < COC(=O)C/C(C)=N/N=N < C/C=N/N=N\CC(=O)OC
0.0, 10.8 ± 0.7, 19.2 ± 0.7

C#CC1(C)C=CN=N1 < C#CC(=C)C1C=NN1 < C#C[C@]1(C)[C@@H]2C=NN21 < CC1=C=CN2C=CN12 < CC1=C=C[C@@H]2N=N[C@H]12
0.0, 24.6 ± 0.6, 40.8 ± 0.6, 49.5 ± 0.6, 51.8 ± 2.1

CCCC(=O)NP(=O)(OC)OC < COP(=O)(OC)C(C)CC(N)=O < COP(=O)(OC)C(C)CC(=N)O < COP1(O)(OC)OC(=N)CC1C < COP(O)(OC)=C(C)CC(N)=O < COP1(O)(C(C)CC(N)=O)CO1
0.0, 3.7 ± 0.8, 19.8 ± 0.8, 34.3 ± 0.8, 45.5 ± 0.8, 51.6 ± 0.9

CC1=CNC(Cl)C(=O)C1 < CC1=CNC(Cl)C(O)=C1 < CC1=C[C@H](O)[C@H](Cl)N=C1
0.0, 2.8 ± 0.6, 12.0 ± 0.6

COC1(CCl)OC=NC1=O < COC1(Cl)COC=NC1=O < C=NC(=O)C(Cl)(C=O)OC < [C-]#[N+]C(=O)C(Cl)(CO)OC
0.0, 6.5 ± 0.7, 25.0 ± 0.7, 33.1 ± 0.7